Retro-[2+2] cycloaddition, calculated (gas phase, no zero-point energy; products apart; closed-shell steps only)

(barrier, reaction energy; kJ/mol)
N=C(O)[C@H]1OC[C@]1(S)NN>>C=C(S)NN.N=C(O)C=O  207 ± 9  16 ± 3
CSC1(CO)CN=N1>>C=C(CO)SC.N#N  159 ± 9  -238 ± 2
CC1(C(=S)Cl)CCO1>>C=C(C)C(=S)Cl.C=O  200 ± 9  40 ± 2
C[C@H]1O[C@@](C)(CN)[C@H]1C>>C/C=C\C.CC(=O)CN  262 ± 3  25 ± 3
CC1(OC#CCl)CCO1>>C=C(C)OC#CCl.C=O  263 ± 3  78 ± 3
CC[C@]1(C)OC[C@H]1O>>C=O.CC/C(C)=C/O  258 ± 2  52 ± 1